Computed reactions and their energies (gas phase, electronic energies; products apart; closed-shell steps only; from a machine-learned potential)

From O=C(O)/C=C/Oc1ccccc1

| product | reaction energy (kJ/mol) |
|---|---|
| C=COc1ccccc1.O=C=O | -5 ± 2 |
| O=C(O)C1=COC2=CCC=CC21 | 71 ± 2 |

* * *

From OCN1OC=CC[SiH2]1

| product | reaction energy (kJ/mol) |
|---|---|
| O=CCC[SiH2]/N=C/O | -209 ± 2 |
| O=CCC[SiH2]/N=C\O | -209 ± 2 |
| C1CC2OCN(O2)[SiH2]1 | -47 ± 2 |

* * *

From C=C(CO)C1=NCN1C

| product | reaction energy (kJ/mol) |
|---|---|
| C=N/C(=N/C)C(=C)CO | -15 ± 3 |
| C=N/C(=N\C)C(=C)CO | -32 ± 3 |
| C=CC1=NCN1C.C=O | 97 ± 3 |

* * *

From C1=NOO1

| product | reaction energy (kJ/mol) |
|---|---|
| O=CN=O | -197 ± 8 |
| N=C1OO1 | -122 ± 1 |